Calculated reactions, lowest barriers found (electronic energies, gas phase; products apart; closed-shell steps only; machine-learned potential)

CC(C)C1NCS1
  CC(C)/C=[NH+]/C[S-]   barrier 26.9 ± 0.5 kcal/mol; ΔE = +17.0 ± 0.5 kcal/mol  (ring opening)
  C=[NH+]C([S-])C(C)C   barrier 31.7 ± 0.5 kcal/mol; ΔE = +20.1 ± 0.5 kcal/mol  (ring opening)
  CC(C)/C=[NH+]\C[S-]   barrier 34.1 ± 0.5 kcal/mol; ΔE = +20.9 ± 0.6 kcal/mol  (ring opening)
CC[C@H](COCO)[C@H](C)S
  C=O.CC[C@H](CO)[C@H](C)S   barrier 50.0 ± 0.7 kcal/mol; ΔE = +18.1 ± 0.7 kcal/mol  (loss of formaldehyde)
  C=CC(CC)COCO.S   barrier 69.7 ± 0.7 kcal/mol; ΔE = +21.9 ± 0.7 kcal/mol  (loss of hydrogen sulfide)
  CC=S.CCCCOCO   barrier 79.7 ± 0.7 kcal/mol; ΔE = +23.9 ± 0.7 kcal/mol
CC[C@]1(NC)[C@H](C)SN1C
  CC/C(=N\C)C(C)SNC   barrier 38.6 ± 0.7 kcal/mol; ΔE = -9.1 ± 0.7 kcal/mol
  CC/C(=N/C)NC.CC=S   barrier 62.8 ± 2.1 kcal/mol; ΔE = +4.7 ± 0.8 kcal/mol  (retro-[2+2] cycloaddition)
CCCC/N=N\CC
  CCCCCC.N#N   barrier 49.2 ± 2.1 kcal/mol; ΔE = -61.4 ± 0.6 kcal/mol  (loss of nitrogen)
  C=CC.C=NNCC   barrier 57.7 ± 0.6 kcal/mol; ΔE = +17.7 ± 0.6 kcal/mol  (loss of propene)
  C=C.CCCCN=N   barrier 61.1 ± 0.6 kcal/mol; ΔE = +18.0 ± 0.6 kcal/mol  (loss of ethylene)
  C/C=N\N=C\CCC.[H][H]   barrier 65.4 ± 0.6 kcal/mol; ΔE = +16.9 ± 0.6 kcal/mol  (loss of hydrogen)
  C.C=N/N=C/CCC   barrier 76.3 ± 0.6 kcal/mol; ΔE = +4.7 ± 0.6 kcal/mol  (loss of methane)
C/C=C(/CC)[SiH2]N
  C=C[C-](CC)[SiH2][NH3+]   barrier 52.7 ± 0.5 kcal/mol; ΔE = +50.2 ± 0.5 kcal/mol  ([1,5] hydrogen shift)
  C/C=C/CC.N=[SiH2]   barrier 73.9 ± 0.5 kcal/mol; ΔE = +51.4 ± 0.5 kcal/mol
  CCC1([SiH2]N)CC1   barrier 79.9 ± 0.5 kcal/mol; ΔE = +5.7 ± 0.5 kcal/mol
  CCC1(CC)N[SiH2]1   barrier 79.9 ± 0.5 kcal/mol; ΔE = +27.8 ± 0.5 kcal/mol
N=C=C=C1SCCCS1
  C=CCSC(=S)C=C=N   barrier 55.9 ± 0.6 kcal/mol; ΔE = -4.6 ± 0.6 kcal/mol
  N=CC#CSCCC=S   barrier 67.1 ± 0.6 kcal/mol; ΔE = +16.1 ± 0.6 kcal/mol
  N#CC=C1SCCCS1   barrier 67.7 ± 0.6 kcal/mol; ΔE = -38.0 ± 0.6 kcal/mol
  N=C=C=CSCCC=S   barrier 75.4 ± 2.1 kcal/mol; ΔE = +17.7 ± 0.6 kcal/mol
  C=CCSC(S)=C=C=N   barrier 77.3 ± 2.1 kcal/mol; ΔE = +15.7 ± 0.6 kcal/mol